Isomers, calculated energies in kcal/mol (gas phase, electronic energies; best shapes found; from a machine-learned potential, ±0.6 kcal/mol)

CC1=CC(Cl)=CP(N)C1 < C=C1C=C(Cl)CP(N)C1 < CC1=CP(N)CC(Cl)=C1 < CC1(N)C=C(Cl)C=PC1 < C[C@H]1C=C(Cl)[C@@H]2NP2C1 < C=C(C)/C=C(Cl)\C=P\N < CC1C=C(Cl)C=P(=N)C1 < CC1=CC(Cl)C=P(N)=C1
0.0, 0.2, 0.5, 16.9, 17.4, 22.7, 25.2, 34.8

CON1C=NOC1(C)C < C=NOC/C(C)=N/OC < C=C1CONCN1OC < C=C(C)N(CN=O)OC
0.0, 11.1, 19.2, 33.0

N#C[C@@H]1C[C@H](F)C1 < N#C[C@H]1CC[C@H]1F < C=CC(F)C=C=N < N=C=CC/C=C/F
0.0, 1.7, 25.0, 26.5

C=C1N/C(=C\C)C1=C < C=C=C1CC(C)C1=N < C=C1N2[C@H]3[C@H](C)C[C@]132 < C=C1NC2=C1CC2C < CC1=C2NC(C)=C2C1
0.0, 5.4, 43.4, 49.1, 60.0

CC[C@H]1CC[C@@H]1NC(C)=O < CCC(/C=N/C(C)=O)CC < CCCCC/C=N/C(C)=O < C=C(O)N[C@H]1CC[C@@H]1CC
0.0, 3.5, 3.9, 26.7

C[C@H]1C[C@H]2OC(=O)[C@@H]1[C@H]2O < C[C@H]1CCOC(=O)[C@@H]1C=O < CC1CCOC(O)=C1C=O < CC1CCOC(=O)/C1=C/O < C=C[C@H](C)[C@@H](C=O)C(=O)O < C=CCCOC(=O)/C=C/O < CC(CC=O)C(C=O)C=O < CC(CCO)C(=C=O)C=O
0.0, 5.6, 6.0, 8.8, 14.3, 25.5, 27.2, 29.8